Calculated reaction path (gas phase, no zero-point energy; machine-learned potential, ±1.3 kcal/mol)

C[C@]1(C=S)O[C@@H]1[SiH3] → CC(=C\[S-])/[O+]=C\[SiH3] (ring opening)

15
reactant, positions in Å
C 0.270 -1.230 -0.971
C -0.588 -0.083 -0.533
C -2.060 -0.217 -0.639
S -2.869 -1.586 -0.916
O -0.158 1.231 -0.918
C -0.147 0.905 0.486
Si 1.509 0.861 1.367
H 0.008 -1.520 -1.987
H 0.109 -2.092 -0.328
H 1.317 -0.944 -0.945
H -2.584 0.729 -0.513
H -0.955 1.394 1.030
H 1.814 2.228 1.827
H 1.391 -0.030 2.538
H 2.572 0.389 0.468

15
transition state, 34 kcal/mol above the reactant
C 0.505 -1.049 -1.470
C -0.431 -0.074 -0.856
C -1.676 -0.411 -0.288
S -2.191 -1.954 -0.025
O -0.114 1.255 -0.960
C -0.152 1.506 0.402
Si 0.952 0.646 1.626
H 0.114 -1.358 -2.441
H 0.570 -1.944 -0.855
H 1.485 -0.602 -1.604
H -2.322 0.437 -0.066
H -0.856 2.290 0.669
H 1.556 1.668 2.504
H 0.198 -0.306 2.465
H 1.993 -0.066 0.865

15
product, 25 kcal/mol relative to the reactant
C 0.418 -1.005 -2.014
C -0.258 -0.381 -0.851
C -1.016 -1.026 0.117
S -1.136 -2.670 0.310
O -0.170 0.959 -0.839
C -0.213 1.651 0.312
Si 0.421 1.021 1.940
H 0.232 -0.407 -2.906
H 0.056 -2.018 -2.155
H 1.496 -1.039 -1.854
H -1.626 -0.365 0.733
H -0.442 2.690 0.110
H 0.974 2.200 2.633
H -0.580 0.387 2.816
H 1.474 0.039 1.612

Bond lengths, start to saddle to product (Å; atoms in order): C2–C6 1.49, 2.04, 2.34